Computed reactions, easiest found (gas phase, electronic energies; reactants and products apart; machine-learned potential)

Reactions of CC[Si]1(C)CCNP(F)N1
1. CC[Si]1(C)CCNP=N1.F; energy change 152 ± 3 kJ/mol, barrier 194 ± 3 kJ/mol  (loss of hydrogen fluoride)
2. CC[Si]1(C)CCN=PN1.F; energy change 164 ± 3 kJ/mol, barrier 206 ± 3 kJ/mol  (loss of hydrogen fluoride)
3. CC[Si]1(C)CC[NH2+]P(F)[N-]1; energy change 89 ± 3 kJ/mol, barrier 230 ± 3 kJ/mol  (hydrogen shift)
4. CC[Si](C)(N)CC/N=P\F; energy change 115 ± 3 kJ/mol, barrier 266 ± 3 kJ/mol
5. C=C[Si](C)(CC)NP(N)F; energy change 60 ± 3 kJ/mol, barrier 283 ± 3 kJ/mol
6. CC.C[Si]1=NP(F)NCC1; energy change 196 ± 3 kJ/mol, barrier 314 ± 3 kJ/mol  (loss of ethane)
7. CCNP(F)/N=[Si](\C)CC; energy change 161 ± 3 kJ/mol, barrier 340 ± 3 kJ/mol
8. CC/N=P\F.CC[Si](C)=N; energy change 324 ± 3 kJ/mol, barrier 388 ± 3 kJ/mol
9. [CH2-][Si]1(CC)NP(F)[NH+]1CC; energy change 191 ± 3 kJ/mol, barrier 400 ± 3 kJ/mol

---

Reactions of C1CCPOC1.CC(C)SC=S
1. CC(C)SCSP1CCCCO1; energy change -135 ± 4 kJ/mol, barrier 162 ± 4 kJ/mol  (addition)

---

Reactions of C=C/C=C/N(C)C.P
1. C/C=C/C(P)N(C)C; energy change -59 ± 2 kJ/mol, barrier 162 ± 9 kJ/mol  (addition)
2. C=CCC(P)N(C)C; energy change -50 ± 2 kJ/mol, barrier 168 ± 2 kJ/mol  (addition)
3. CN(C)C/C=C\CP; energy change -65 ± 2 kJ/mol, barrier 173 ± 2 kJ/mol  (addition)

---

Reactions of C=C/C=C/C#N.CC(=O)O
1. CC(=O)OCC/C=C/C#N; energy change -46 ± 3 kJ/mol, barrier 151 ± 3 kJ/mol  (addition)
2. C/C=C\C(C#N)OC(C)=O; energy change -23 ± 3 kJ/mol, barrier 178 ± 3 kJ/mol  (addition)
3. C[C@@]1(O)CC=C[C@@H](C#N)O1; energy change -10 ± 3 kJ/mol, barrier 182 ± 3 kJ/mol  ([4+2] cycloaddition)
4. C=CCC(C#N)OC(C)=O; energy change -23 ± 3 kJ/mol, barrier 189 ± 3 kJ/mol  (addition)
5. C=C[C@@H]1C=C=N[C@@](C)(O)O1; energy change 221 ± 3 kJ/mol, barrier 255 ± 3 kJ/mol  ([4+2] cycloaddition)

---

Reactions of Br.C=C/C=C/c1ccc(C(F)(F)F)cc1
1. FC(F)(F)c1ccc(C/C=C\CBr)cc1; energy change -57 ± 4 kJ/mol, barrier 110 ± 4 kJ/mol  (addition)
2. FC(F)(F)c1ccc(C/C=C/CBr)cc1; energy change -60 ± 4 kJ/mol, barrier 157 ± 4 kJ/mol  (addition)

---

Reactions of C/C(O)=C/CN
1. C=CC(C)=O.N; energy change 36 ± 2 kJ/mol, barrier 116 ± 2 kJ/mol  (loss of ammonia)
2. CC(=O)CCN; energy change -28 ± 2 kJ/mol, barrier 181 ± 2 kJ/mol  ([1,3] hydrogen shift)
3. CC(=O)/C=C/N.[H][H]; energy change 84 ± 2 kJ/mol, barrier 229 ± 2 kJ/mol  (loss of hydrogen)
4. C/C(O)=[C-]/C[NH3+]; energy change 311 ± 2 kJ/mol, barrier 316 ± 2 kJ/mol  ([1,3] hydrogen shift)
5. C=CC(=C)O.N; energy change 77 ± 2 kJ/mol, barrier 328 ± 2 kJ/mol  (loss of ammonia)
6. C=C=CCN.O; energy change 148 ± 2 kJ/mol, barrier 374 ± 2 kJ/mol  (loss of water)
7. C[C@@H](O)[C@@H]1CN1; energy change 72 ± 2 kJ/mol, barrier 391 ± 2 kJ/mol
8. C.NCC=C=O; energy change 88 ± 2 kJ/mol, barrier 401 ± 2 kJ/mol  (loss of methane)

---

Reactions of C=C/C=C/S.F
1. C/C=C\C(F)S; energy change -35 ± 2 kJ/mol, barrier 182 ± 2 kJ/mol  (addition)
2. CC(F)/C=C/S; energy change -49 ± 2 kJ/mol, barrier 189 ± 2 kJ/mol  (addition)
3. C=CCC(F)S; energy change -38 ± 2 kJ/mol, barrier 205 ± 2 kJ/mol  (addition)
4. C=CC(F)CS; energy change -37 ± 2 kJ/mol, barrier 212 ± 2 kJ/mol  (addition)
5. FCC/C=C/S; energy change -35 ± 2 kJ/mol, barrier 221 ± 2 kJ/mol  (addition)
6. FC/C=C\CS; energy change -24 ± 2 kJ/mol, barrier 232 ± 2 kJ/mol  (addition)
7. FC/C=C/CS; energy change -31 ± 2 kJ/mol, barrier 280 ± 2 kJ/mol  (addition)

---

Reactions of C#N.C=C/C=C/C#CC
1. CC#CC1C=CCC=N1; energy change -71 ± 3 kJ/mol, barrier 118 ± 3 kJ/mol  ([4+2] cycloaddition)
2. CC#CC1C=CCN=C1; energy change -74 ± 3 kJ/mol, barrier 119 ± 3 kJ/mol  ([4+2] cycloaddition)
3. C=CC1C=C=C(C)C=N1; energy change 41 ± 3 kJ/mol, barrier 137 ± 3 kJ/mol  ([4+2] cycloaddition)
4. C=CC=C=C=C(C)C=N; energy change -19 ± 3 kJ/mol, barrier 151 ± 3 kJ/mol  (addition)
5. C=CC1C=C=C(C)N=C1; energy change 46 ± 3 kJ/mol, barrier 155 ± 3 kJ/mol  ([4+2] cycloaddition)
6. C=CCC=C=C(C)C#N; energy change -89 ± 3 kJ/mol, barrier 187 ± 3 kJ/mol  (addition)
7. C=C=C(/C=C/C=C)N=C; energy change -1 ± 3 kJ/mol, barrier 187 ± 3 kJ/mol  (addition)
8. C=C=CC(C#CC)C=N; energy change 42 ± 3 kJ/mol, barrier 203 ± 3 kJ/mol  (addition)
9. C=CC(C#N)C=C=CC; energy change -78 ± 3 kJ/mol, barrier 217 ± 3 kJ/mol  (addition)